Calculated reactions (electronic energies, gas phase; relative to separate molecules; ±0.8 kcal/mol)

reaction, barrier (kcal/mol)
C=COC.O=C1C=C(O)C(=O)N1>>CO[C@H](C)[C@@H]1C(=O)NC(=O)C1=O  26.6
C=COC.O=C1C=C(O)C(=O)N1>>COC(C)OC1=CC(=O)NC1=O  29.2
C=COC.O=C1C=C(O)C(=O)N1>>COCCOC1=CC(=O)NC1=O  56.0